Calculated start, saddle point and product (electronic energies, gas phase; ±0.03 eV)

N/C=C1/PCNC1(S)N=O → N/C=C1/PC[NH2+]C1([S-])N=O ([1,3] hydrogen shift)

Reactant (Å):
N 1.183 -0.024 2.518
C 1.595 -0.258 1.237
C 0.828 -0.352 0.130
P 1.507 -0.675 -1.515
C 0.033 0.192 -2.214
N -1.063 -0.139 -1.296
C -0.644 -0.060 0.061
S -1.609 -1.131 1.190
N -0.843 1.326 0.719
O -1.520 2.072 0.063
H 0.273 0.382 2.652
H 1.883 0.258 3.178
H 2.656 -0.443 1.137
H 0.965 -1.971 -1.707
H -0.203 -0.162 -3.214
H 0.250 1.265 -2.259
H -1.878 0.447 -1.444
H -2.800 -0.634 0.826

Transition state (Å), 1.13 eV above it:
N 1.369 0.319 2.479
C 1.677 -0.087 1.221
C 0.827 -0.192 0.177
P 1.314 -0.828 -1.436
C -0.169 -0.005 -2.180
N -1.209 0.006 -1.126
C -0.641 0.072 0.252
S -1.719 -1.155 1.066
N -0.918 1.372 0.943
O -1.568 2.158 0.295
H 0.408 0.467 2.731
H 2.013 0.122 3.220
H 2.719 -0.337 1.070
H 0.684 -2.097 -1.349
H -0.540 -0.533 -3.055
H 0.090 1.017 -2.462
H -1.846 0.799 -1.220
H -1.874 -1.002 -0.564

Product (Å), at +0.33 eV:
N 1.307 0.061 2.539
C 1.655 -0.227 1.263
C 0.812 -0.255 0.203
P 1.346 -0.691 -1.453
C -0.169 0.147 -2.120
N -1.222 -0.043 -1.079
C -0.647 0.062 0.319
S -1.681 -0.765 1.489
N -0.834 1.495 0.764
O -1.585 2.145 0.058
H 0.321 0.026 2.767
H 1.955 -0.165 3.268
H 2.704 -0.437 1.103
H 0.766 -1.986 -1.559
H -0.514 -0.251 -3.070
H 0.006 1.217 -2.211
H -1.930 0.711 -1.097
H -1.676 -0.952 -1.125

Changing bonds at start, saddle and product (Å; atoms numbered as listed): S8–H18 1.34, 1.64, 2.62; N6–H18 2.79, 1.33, 1.02